Easiest reactions found, calculated (electronic energies, gas phase; machine-learned potential, ±0.7 kcal/mol)

C[C@H]1N=C2CO[C@@](Cl)(C2)O1
  C=C(COC(=O)Cl)/N=C\C   Ea = 30.9 kcal/mol; energy change -37.4 kcal/mol